Easiest reactions found, calculated (electronic energies, gas phase; reactants and products apart; machine-learned potential)

reactant: C=C(C#N)OCC
product: C=C.CC(=O)C#N
barrier: 49 ± 1 kcal/mol
reaction energy: 12 ± 1 kcal/mol

reactant: C=C(C#N)OCC
product: C=C=C=N.CC=O
barrier: 74 ± 1 kcal/mol
reaction energy: 47 ± 1 kcal/mol

reactant: C=C(C#N)OCC
product: C#CC#N.CCO
barrier: 79 ± 1 kcal/mol
reaction energy: 34 ± 1 kcal/mol

reactant: C=C(C#N)OCC
product: C=C1[C]NC(C)O1
barrier: 83 ± 1 kcal/mol
reaction energy: 27 ± 1 kcal/mol

reactant: CC(O)C=C(C=O)C=O
product: C[C@@H]1C=C(C=O)[C@@H](O)O1
barrier: 40 ± 1 kcal/mol
reaction energy: -6 ± 1 kcal/mol

reactant: CC(O)C=C(C=O)C=O
product: C[C@@H](O)[C@H]1OC=C1C=O
barrier: 48 ± 1 kcal/mol
reaction energy: 18 ± 1 kcal/mol

reactant: CC(O)C=C(C=O)C=O
product: C[C@@H]1O[C@H]1C(C=O)C=O
barrier: 63 ± 1 kcal/mol
reaction energy: 17 ± 1 kcal/mol

reactant: CC(O)C=C(C=O)C=O
product: C/C=C/C(=C=O)C=O.O
barrier: 80 ± 2 kcal/mol
reaction energy: 8 ± 1 kcal/mol

reactant: NC(=C=O)CO.NSC(=O)O
product: NSC(=O)OC(=O)C(N)CO
barrier: 14 ± 1 kcal/mol
reaction energy: -33 ± 1 kcal/mol

reactant: NC(=C=O)CO.NSC(=O)O
product: NC(CO)C(=O)NSC(=O)O
barrier: 47 ± 1 kcal/mol
reaction energy: -45 ± 1 kcal/mol